Computed reactions and barriers (electronic energies, gas phase; reactants and products apart; closed-shell steps only; from a machine-learned potential)

C=C[C:1]12C=[C:2]1C2.C=N[C:3]C1=CC1>>C=C[C:1]1=C/[C:2](=[C:3](/N=C)C2=CC2)C1
broken C1–C2; formed C2–C3
barrier -1.8 ± 0.8 kcal/mol, ΔE -105.7 ± 0.8 kcal/mol

C=C[C:1]12C=[C:2]1C2.C=N[C:3]C1=CC1>>C=C[C:1]1=C/[C:2](=[C:3](\N=C)C2=CC2)C1
broken C1–C2; formed C2–C3
barrier -1.6 ± 0.8 kcal/mol, ΔE -106.0 ± 0.8 kcal/mol

C=CC12C[C:2]1=[CH:1]2.C=N[C][C:3]1=C[CH2:4]1>>C=C[C@@]12C[C@@H:2]1[C@H:1]2[C:3]1([C]N=C)C=[CH:4]1
broken C4–H5; formed C1–C3, C2–H5
barrier 27.8 ± 0.9 kcal/mol, ΔE -55.2 ± 0.8 kcal/mol

C[C@@:1]1(F)[O:2][C@@H:3](Br)[O:4]1>>Br[CH:3]=[O:2].C[C:1](F)=[O:4]
broken C1–O2, C3–O4
barrier 37.8 ± 0.5 kcal/mol, ΔE -12.0 ± 0.5 kcal/mol

C#CC(N)(F)C#CC(=[NH:1])[OH:2]>>C#CC(N)(F)C#CC([NH2:1])=[O:2]
broken O2–H3; formed N1–H3
barrier 35.7 ± 0.7 kcal/mol, ΔE -10.9 ± 0.7 kcal/mol

C#C[C:1](C#CC(=N)O)([NH2:2])[F:3]>>C#C[C:1](C#CC(=N)O)=[NH:2].[FH:3]
broken C1–F3, N2–H4; formed F3–H4
barrier 43.7 ± 0.7 kcal/mol, ΔE 7.2 ± 0.7 kcal/mol

C#CC(F)([NH2:1])[C:2]#CC(O)=[NH:3]>>C#CC1(F)[NH:1][C:2]1=C=C(O)[NH2:3]
broken N1–H4; formed N1–C2, N3–H4
barrier 60.6 ± 0.7 kcal/mol, ΔE 30.3 ± 0.7 kcal/mol

C#CC(N)(F)C#C[C:1](=[NH:2])[OH:3]>>C#CC(N)(F)C#C[C:1]#[N:2].[OH2:3]
broken C1–O3, N2–H4; formed O3–H4
barrier 67.4 ± 0.7 kcal/mol, ΔE 9.0 ± 0.7 kcal/mol

C#CC(N)(F)C#[C:1][C:2](=N)[OH:3]>>C#CC(N)(F)C#[CH:1].N=[C:2]=[O:3]
broken C1–C2, O3–H4; formed C1–H4
barrier 74.7 ± 0.7 kcal/mol, ΔE 3.7 ± 0.7 kcal/mol

C#[C:1][C:2](N)(F)[C:3]#CC(=N)O>>C#[C:1][C:3](=C=C([NH-])O)[C:2](=[NH2+])F
broken C1–C2; formed C1–C3
barrier 79.1 ± 0.7 kcal/mol, ΔE 20.5 ± 0.7 kcal/mol

O=[C:1]1N=C[CH2:2][N:3](Cl)[O:4]1>>Cl[N:3]=[O:4].O=[C:1]=NC=[CH2:2]
broken C1–O4, C2–N3
barrier 21.6 ± 0.6 kcal/mol, ΔE 1.4 ± 0.6 kcal/mol

O=[C:1]1N=CC[N:2]([Cl:3])[O:4]1>>O=[C:1](/N=C\C[N:2]=[O:4])[Cl:3]
broken C1–O4, N2–Cl3; formed C1–Cl3
barrier 35.4 ± 0.7 kcal/mol, ΔE -4.2 ± 0.6 kcal/mol

O=C1N=C[CH2:1][N:2]([Cl:3])O1>>O=c1nc[cH:1][n:2]o1.[ClH:3]
broken C1–H4, N2–Cl3; formed Cl3–H4
barrier 40.5 ± 0.6 kcal/mol, ΔE -20.7 ± 0.6 kcal/mol

Cl[N:3]1[CH2:2]C=NC(=[O:1])[O:4]1>>Cl/[N:3]=[CH:2]/C=N\C([OH:1])=[O:4]
broken C2–H5, N3–O4; formed O1–H5
barrier 54.1 ± 2.1 kcal/mol, ΔE -39.5 ± 0.6 kcal/mol

O=[C:1]1N=C[CH2:2]N(Cl)[O:3]1>>O=[C:1]=N/C=[CH:2]\N(Cl)[OH:3]
broken C1–O3, C2–H4; formed O3–H4
barrier 61.0 ± 0.6 kcal/mol, ΔE 3.8 ± 0.6 kcal/mol

CC(O)(F)[SH:3].F[C@:1]12[C@H](Cl)[C@H]1[CH2:2]2>>C[C@](O)(F)[S:3][C@@:1]1(F)[C@H](Cl)[C@H]1[CH3:2]
broken C1–C2, S3–H4; formed C1–S3, C2–H4
barrier 72.5 ± 0.8 kcal/mol, ΔE -42.2 ± 0.8 kcal/mol

CC1=N[C@H:1]2C[C@@:2]12S>>CC1=[C:2](S)C[CH:1]=N1
broken C1–C2
barrier 24.6 ± 2.1 kcal/mol, ΔE -43.1 ± 0.5 kcal/mol

C[C:1]1=N[C@H:2]2C[C@@:3]12[SH:4]>>C[C@@:1]12N=[CH:2]C[C@@H:3]1[S:4]2
broken C2–C3, S4–H5; formed C1–S4, C3–H5
barrier 53.1 ± 0.5 kcal/mol, ΔE -41.6 ± 0.5 kcal/mol

CC1=N[C@H]2[CH2:1][C@@:2]12[SH:3]>>CC1=NC([CH3:1])[C:2]1=[S:3]
broken C1–C2, S3–H4; formed C1–H4
barrier 53.1 ± 2.1 kcal/mol, ΔE -24.0 ± 0.5 kcal/mol

C[C:1]1=N[C@H:2]2[CH2:3][C@@:4]12[SH:5]>>C[C:1]1([SH:5])N=[CH:2][C:4]1=[CH2:3]
broken C2–C3, C4–S5; formed C1–S5
barrier 55.7 ± 2.2 kcal/mol, ΔE -13.8 ± 0.5 kcal/mol

C[CH2:1][C:2](C)(CO)[Cl:3]>>C/[CH:1]=[C:2](/C)CO.[ClH:3]
broken C1–H4, C2–Cl3; formed Cl3–H4
barrier 46.0 ± 0.5 kcal/mol, ΔE 22.0 ± 0.5 kcal/mol

CC[C:1](CO)([CH3:2])[Cl:3]>>CC[C:1](CO)=[CH2:2].[ClH:3]
broken C1–Cl3, C2–H4; formed Cl3–H4
barrier 46.4 ± 0.5 kcal/mol, ΔE 22.6 ± 0.5 kcal/mol

C[CH2:1][C:2](C)(CO)[Cl:3]>>C[C@H:1]([C@@H:2](C)CO)[Cl:3]
broken C1–H4, C2–Cl3; formed C1–Cl3, C2–H4
barrier 66.1 ± 0.5 kcal/mol, ΔE 2.9 ± 0.5 kcal/mol

CC[C:1](C)(Cl)[CH2:2][OH:3]>>CC[CH:1](C)Cl.[CH2:2]=[O:3]
broken C1–C2, O3–H4; formed C1–H4
barrier 96.7 ± 0.5 kcal/mol, ΔE 21.2 ± 0.5 kcal/mol

C[CH2:1][C:2](C)(Cl)[CH2:3][OH:4]>>C[CH2:1][CH2:3][C:2](C)(Cl)[OH:4]
broken C1–C2, C3–O4; formed C1–C3, C2–O4
barrier 110.7 ± 0.5 kcal/mol, ΔE -3.7 ± 0.5 kcal/mol

NCC(=C=O)C1=C[CH2:1][S:2]1>>NCC(=C=O)C(C=[CH2:1])=[S:2]
broken C1–S2
barrier 26.0 ± 0.7 kcal/mol, ΔE -9.3 ± 0.6 kcal/mol

C(=[C:3](C1=CCS1)[CH2:2][NH2:1])=[O:4]>>C(#[C:3]C1=CCS1)[OH:4].[NH:1]=[CH2:2]
broken N1–H5, C2–C3; formed O4–H5
barrier 50.1 ± 0.7 kcal/mol, ΔE 53.9 ± 0.6 kcal/mol

O=C=[C:3](C1=[CH:4]CS1)[CH2:2][NH2:1]>>O=C=[C:3]=C1SC[CH2:4]1.[NH:1]=[CH2:2]
broken N1–H5, C2–C3; formed C4–H5
barrier 52.3 ± 0.6 kcal/mol, ΔE 28.3 ± 0.7 kcal/mol

C1=C(C(C[NH2:1])=[C:2]=[O:3])SC1>>C1=C(C2=[C:2]([OH:3])[NH:1]C2)SC1
broken N1–H4; formed N1–C2, O3–H4
barrier 65.8 ± 0.7 kcal/mol, ΔE 11.7 ± 0.6 kcal/mol

NCC(=[C:1]=[O:2])[C:3]1=C[CH2:4]S1>>NCC1=[C:1]([OH:2])[C:3]12C=[CH:4]S2
broken C4–H5; formed C1–C3, O2–H5
barrier 77.0 ± 0.7 kcal/mol, ΔE 38.4 ± 0.6 kcal/mol

O[C:1]1([SH:2])C(=C=C=C=S)[O:3]1>>O[C:1](C(=C=C=C=S)[OH:3])=[S:2]
broken C1–O3, S2–H4; formed O3–H4
barrier 7.5 ± 2.1 kcal/mol, ΔE -40.4 ± 0.6 kcal/mol

O[C:1]1(S)C(=C=C=C=S)[O:2]1>>O[C:1](=[SH+])C(=C=C=C=S)[O-:2]
broken C1–O2
barrier 8.8 ± 2.1 kcal/mol, ΔE -10.8 ± 2.1 kcal/mol

C/C(F)=C\[C@H:3](C)[C@H:1]1[BH2-][NH2+][NH:2]1>>C/C(F)=C\[CH2:3]C.[BH2-]1[NH2+][N:2]=[CH:1]1
broken C1–C3, N2–H4; formed C3–H4
barrier 88.1 ± 0.7 kcal/mol, ΔE 12.5 ± 0.7 kcal/mol

C=[CH:1][C:2](O)(CCC)[BH:3]C>>C=[CH:1][BH-:3](C)[C:2](=[OH+])CCC
broken C1–C2; formed C1–B3
barrier 14.5 ± 0.6 kcal/mol, ΔE 13.0 ± 0.6 kcal/mol

C=[CH:1][C:2](CCC)([OH:3])[BH:4]C>>C=[C:1]=[C:2](CCC)[BH-:4](C)[OH2+:3]
broken C1–H5, C2–O3; formed O3–B4, O3–H5
barrier 72.8 ± 0.6 kcal/mol, ΔE 5.3 ± 0.6 kcal/mol

C=C[C:1](BC)([OH:2])[CH2:3]CC>>C=C[C:1](BC)=[O:2].CC[CH3:3]
broken C1–C3, O2–H4; formed C3–H4
barrier 91.8 ± 0.7 kcal/mol, ΔE 11.5 ± 0.6 kcal/mol

CC1(C)[C@@H](CO)C[CH2:3][C@H:1]1[Br:2]>>CC1(C)C(CO)C[CH:3]=[CH:1]1.[BrH:2]
broken C1–Br2, C3–H4; formed Br2–H4
barrier 48.3 ± 0.7 kcal/mol, ΔE 21.5 ± 0.7 kcal/mol

CC1(C)[C@H](Br)CC[C@@H:1]1[CH2:2][OH:3]>>CC1(C)C(Br)CC[C:1]1=[CH2:2].[OH2:3]
broken C1–H4, C2–O3; formed O3–H4
barrier 71.7 ± 0.7 kcal/mol, ΔE 9.7 ± 0.7 kcal/mol

CC1(C)[C@H](Br)CC[C@@H:1]1[CH2:2][OH:3]>>CC1(C)C(Br)CC[CH2:1]1.[CH2:2]=[O:3]
broken C1–C2, O3–H4; formed C1–H4
barrier 95.0 ± 0.7 kcal/mol, ΔE 19.0 ± 0.7 kcal/mol